[R]C=O with isoprene (addition): calculated barriers against R (gas phase, electronic energies; relative to separate molecules; lowest routes found)

R = carboxy: C=CC(=C)C.O=CC(=O)O → C=C=C(C)CC(O)C(=O)O

| R | barrier (kcal/mol) | reaction energy (kcal/mol) |
|---|---|---|
| trifluoromethyl | 31.9 ± 0.8 | -10.1 ± 0.8 |
| methoxycarbonyl | 33.9 ± 0.4 | -8.2 ± 0.4 |
| carboxy | 34.8 ± 0.4 | -7.3 ± 0.4 |
| H | 36.4 ± 0.3 | -5.7 ± 0.3 |
| hydroxymethyl | 38.0 ± 0.4 | -2.2 ± 0.4 |
| methyl | 40.9 ± 0.3 | 0.4 ± 0.3 |
| chloro | 42.2 ± 0.6 | 1.6 ± 0.6 |
| tert-butyl | 44.5 ± 0.4 | -0.1 ± 0.4 |
| 2-hydroxyethyl | 44.7 ± 0.4 | -1.9 ± 0.4 |